Computed reactions and their energies (gas phase, no zero-point energy; reactants and products apart; closed-shell steps only; ±0.04 eV)

Start: C=[O+][O-].O=C1C=CC(=O)C(C2CCC2)=C1
* C=O.O=C1C=CC(=O)[C@@]2(C3CCC3)O[C@@H]12, energy change -3.20 eV
* C=O.O=C1C(C2CCC2)=CC(=O)[C@@H]2O[C@H]12, energy change -3.15 eV

Start: C=CO.O=C1C=CC(=O)C(CCl)=C1
* O=CCC1(O)C=CC(=O)C(CCl)=C1, energy change -0.80 eV  (addition)
* O=CCC1CC(=O)C(CCl)=CC1=O, energy change -1.25 eV  (addition)
* O=CCC1(CCl)CC(=O)C=CC1=O, energy change -1.15 eV  (addition)
* O=CCC1CC(=O)C=C(CCl)C1=O, energy change -1.20 eV  (addition)
* O=CC[C@@H]1C(=O)C=CC(=O)[C@H]1CCl, energy change -1.23 eV  (addition)
* C=COC1(O)C=CC(=O)C=C1CCl, energy change -0.13 eV  (addition)
* O=C1C(CCl)=CC2=C[C@@H]1C[C@H](O)O2, energy change 1.34 eV  ([4+2] cycloaddition)
* C=COC1CC(=O)C(CCl)=CC1=O, energy change -0.33 eV  (addition)
* CC(O)OC1=C=CC(=O)C=C1CCl, energy change 1.35 eV  (addition)

Start: C[C@@H](CCN)[C@@](C)(O)C#CN
* CC(=C=C=N)C(C)CCN.O, energy change 0.53 eV  (loss of water)
* C[C@@H](CCN)[C@@](C)(O)C=C=N, energy change -0.71 eV
* CC(=O)C#CN.CCCCN, energy change 0.40 eV
* C.CC(O)(C#CN)/C=C/CN, energy change 0.93 eV  (loss of methane)